Substitution at carbon, calculated barrier and reaction energy (electronic energies, gas phase; relative to the pair in contact; products in contact; closed-shell steps only; from a machine-learned potential)

(barrier, reaction energy; kcal/mol)
COCCN.[N-]=[N+]=[N-] → C[O-].[N-]=[N+]=NCCN: 42.9 ± 0.6, 26.6 ± 0.6
COCOC(F)(F)F.[Br-] → COCOC(F)(F)Br.[F-]: 86.8 ± 0.6, 52.3 ± 0.7
COCC(F)F.[Cl-] → C[O-].FC(F)CCl: 82.4 ± 0.6, 45.3 ± 0.5
C=[O+]C.COCN → C=O.C[O+](C)CN: 6.9 ± 0.5, -19.0 ± 0.5
COCc1ccc(C#N)cc1.[Br-] → CBr.N#Cc1ccc(C[O-])cc1: 78.7 ± 0.8, 40.3 ± 0.8
COC[N+](=O)[O-].C[O-] → COCOC.O=N[O-]: 16.0 ± 0.6, -29.4 ± 0.6
COCBr.[OH-] → COCO.[Br-]: 4.6 ± 0.4, -59.4 ± 0.4
COCS(C)=O.[Cl-] → CCl.CS(=O)C[O-]: 42.0 ± 0.5, 33.5 ± 0.5
COCS.[C-]#N → COCC#N.[SH-]: 31.4 ± 0.5, -6.2 ± 0.4
COCP(C)C.O=N[O-] → COC[P-]C.C[N+](=O)[O-]: 81.1 ± 0.6, 41.5 ± 0.6
COCC(F)F.[Cl-] → COCC(F)Cl.[F-]: 74.8 ± 0.5, 35.0 ± 0.5
COCS(C)=O.[Cl-] → COCCl.CS[O-]: 42.8 ± 0.5, 30.3 ± 0.5
C=C[O-].COCC(C)=O → C=COC.CC(=O)C[O-]: 67.8 ± 0.4, 14.2 ± 0.4
C=C(C)COC.[Cl-] → C=C(C)C[O-].CCl: 39.3 ± 0.5, 35.4 ± 0.5
COCC1CCC1.[Br-] → CBr.[O-]CC1CCC1: 49.0 ± 0.6, 46.9 ± 0.6